Computed reactions, easiest found (electronic energies, gas phase; products apart; closed-shell steps only)

# C[SiH](C#CC(=O)CF)CN
- C=N.C[SiH]=C=CC(=O)CF: reaction energy 46.6 ± 0.7 kcal/mol   barrier 57.0 ± 0.7 kcal/mol
- C[SiH]1C=C(C(=O)CF)NC1: reaction energy -28.2 ± 0.7 kcal/mol   barrier 84.8 ± 2.1 kcal/mol

# CC#CC(CC)(N=S)PC
- C=P.CC#C/C(CC)=N\S: reaction energy 9.3 ± 2.1 kcal/mol   barrier 29.2 ± 2.1 kcal/mol
- CC#CC1(CC)[NH+]([S-])P1C: reaction energy -2.0 ± 2.1 kcal/mol   barrier 30.1 ± 2.1 kcal/mol